Computed reactions, easiest found (electronic energies, gas phase; products apart)

{
  "reactant": "CN[C@@H]1CO[C@H]1Cl",
  "reactions_kcal_mol": [
    {
      "product": "CNC1=COC1.Cl",
      "reaction_energy": 25.1,
      "barrier": 48.8,
      "error": 0.5,
      "type": "loss of hydrogen chloride"
    },
    {
      "product": "C=CNC.O=CCl",
      "reaction_energy": -2.5,
      "barrier": 64.6,
      "error": 0.5,
      "type": "retro-[2+2] cycloaddition"
    },
    {
      "product": "CNC(C=O)CCl",
      "reaction_energy": -16.3,
      "barrier": 67.7,
      "error": 0.5
    },
    {
      "product": "C=O.CN/C=C/Cl",
      "reaction_energy": 12.7,
      "barrier": 69.4,
      "error": 2.1,
      "type": "retro-[2+2] cycloaddition"
    },
    {
      "product": "CN/C(=C\\Cl)CO",
      "reaction_energy": -11.2,
      "barrier": 90.6,
      "error": 0.5
    }
  ]
}

* * *

{
  "reactant": "NO/C(P)=N\\OC1NO1",
  "reactions_kcal_mol": [
    {
      "product": "NO/C(P)=[N+](\\[O-])NC=O",
      "reaction_energy": -34.2,
      "barrier": 36.4,
      "error": 0.6
    },
    {
      "product": "NOC(=P)NOC1NO1",
      "reaction_energy": 5.4,
      "barrier": 40.5,
      "error": 0.6,
      "type": "[1,3] hydrogen shift"
    },
    {
      "product": "NO/C(P)=N\\OC(N)=O",
      "reaction_energy": -73.6,
      "barrier": 43.4,
      "error": 2.1
    }
  ]
}

* * *

{
  "reactant": "CC1=COCCN(O[SiH3])[SiH2]1",
  "reactions_kcal_mol": [
    {
      "product": "CC1=COCCN1[SiH2]O[SiH3]",
      "reaction_energy": -78.9,
      "barrier": 37.4,
      "error": 0.7
    },
    {
      "product": "CC1=COCCN[SiH]1O[SiH3]",
      "reaction_energy": -87.7,
      "barrier": 38.1,
      "error": 0.7
    },
    {
      "product": "CC1=COCCN([SiH2]O)[SiH2]1",
      "reaction_energy": -72.8,
      "barrier": 44.0,
      "error": 0.7
    },
    {
      "product": "C=CN(O[SiH3])[SiH2]C(C)C=O",
      "reaction_energy": -0.6,
      "barrier": 53.0,
      "error": 0.7
    },
    {
      "product": "CC1=COCC=N[SiH2]1.O[SiH3]",
      "reaction_energy": -22.3,
      "barrier": 57.5,
      "error": 0.7
    },
    {
      "product": "CC1=COCCN=[SiH]1.O[SiH3]",
      "reaction_energy": -7.5,
      "barrier": 67.5,
      "error": 0.7
    }
  ]
}